Computed activation energies (gas phase, electronic energies; closed-shell steps only; machine-learned potential)

{
  "reactant": "NNC1CNS1",
  "reactions_kcal_mol": [
    {
      "product": "N=[NH+][CH-]CNS",
      "barrier": 25.7,
      "error": 0.4
    },
    {
      "product": "N/N=C/CNS",
      "barrier": 28.2,
      "error": 0.4
    },
    {
      "product": "N/[NH+]=C/CN[S-]",
      "barrier": 31.9,
      "error": 2.0,
      "type": "ring opening"
    },
    {
      "product": "C=N.NNC=S",
      "barrier": 60.4,
      "error": 2.1,
      "type": "retro-[2+2] cycloaddition"
    },
    {
      "product": "C=NS[CH-][NH2+]N",
      "barrier": 74.2,
      "error": 0.4
    },
    {
      "product": "CNS/C=N/N",
      "barrier": 96.2,
      "error": 0.4
    }
  ]
}


{
  "reactant": "C[C@H]1CP(C)C[C@@H]1N",
  "reactions_kcal_mol": [
    {
      "product": "CC1=CCP(C)C1.N",
      "barrier": 74.2,
      "error": 0.6,
      "type": "loss of ammonia"
    },
    {
      "product": "CC(C=N)CP(C)C",
      "barrier": 97.9,
      "error": 0.6
    },
    {
      "product": "CCCP(C)CC=N",
      "barrier": 100.9,
      "error": 0.6
    }
  ]
}


{
  "reactant": "N[C@H]1CC[C@H]2[C@H](C(=O)Cl)[C@H]21",
  "reactions_kcal_mol": [
    {
      "product": "NC1C=C(CC(=O)Cl)CC1",
      "barrier": 61.6,
      "error": 0.8
    }
  ]
}


{
  "reactant": "S=CCC1CN1",
  "reactions_kcal_mol": [
    {
      "product": "C=CCNC=S",
      "barrier": 40.4,
      "error": 0.4
    },
    {
      "product": "[CH2-]/[NH+]=C/CC=S",
      "barrier": 48.3,
      "error": 0.4,
      "type": "ring opening"
    },
    {
      "product": "C1=NC1.C=CS",
      "barrier": 48.5,
      "error": 0.4
    },
    {
      "product": "NC/C=C\\C=S",
      "barrier": 49.9,
      "error": 0.4
    },
    {
      "product": "[CH-]1CC2CN2[SH+]1",
      "barrier": 55.8,
      "error": 2.0
    },
    {
      "product": "S/C=C/C1CN1",
      "barrier": 59.2,
      "error": 0.4,
      "type": "[1,3] hydrogen shift"
    },
    {
      "product": "C/N=C/CC=S",
      "barrier": 67.0,
      "error": 0.4
    },
    {
      "product": "C1=CN1.C=CS",
      "barrier": 78.6,
      "error": 0.5
    }
  ]
}


{
  "reactant": "CC1CC(=S)N(N)C1",
  "reactions_kcal_mol": [
    {
      "product": "CC1[CH-]N([NH3+])C(=S)C1",
      "barrier": 77.8,
      "error": 0.6,
      "type": "[1,3] hydrogen shift"
    },
    {
      "product": "CC1C=C([S-])[NH+](N)C1",
      "barrier": 82.5,
      "error": 0.6,
      "type": "hydrogen shift"
    },
    {
      "product": "CC(C)CN([NH-])C#[S+]",
      "barrier": 104.4,
      "error": 0.6
    }
  ]
}


{
  "reactant": "C/C=C1\\[C@H](O)[C@]1(C)C#CCC",
  "reactions_kcal_mol": [
    {
      "product": "C/C=C(\\C=O)C(C)=C=CCC",
      "barrier": 25.3,
      "error": 0.4
    }
  ]
}